Loss of methane: 10 computed examples (electronic energies, gas phase; closed-shell steps only)

(barrier; eV)
CO[C@@H]1CNN=C[C@@H](C)[C@@H]1N>>C.C[C@@H]1C=NNCC(=O)[C@H]1N  3.86 ± 0.09
CCC(C)(C)/C(C)=N/N>>C.CCC(C)(C)C#[N+][NH-]  3.52 ± 0.03
C/C(=N\N)C1([SiH3])CC1>>C.[NH-][N+]#CC1([SiH3])CC1  3.59 ± 0.02
CC1(C)BNCC=C1F>>C.CC1=C(F)C=CNB1  3.08 ± 0.03
COC(=S)NC(C)=O>>C.COC(=S)N=C=O  3.78 ± 0.03
C[Si](C)(C)CC(=O)OP(=O)(O)O>>C.C[Si](C)=CC(=O)OP(=O)(O)O  3.69 ± 0.04
C=COCNC(C)=O>>C.C=COCN=C=O  3.86 ± 0.02
[BH3-][O+](C)CC(N)=O>>BOCC(N)=O.C  2.67 ± 0.02
C#C/C=C/OCNC(C)=O>>C.C#C/C=C/OCN=C=O  3.77 ± 0.03
CCPF>>C.C=PF  3.93 ± 0.09